Computed reactions, easiest found (gas phase, no zero-point energy; relative to separate molecules; closed-shell steps only; ±0.8 kcal/mol)

Start: C/N=C(\Cl)OC.CCCC(N)=O
1. C=N[C@](Cl)(OC)[C@@](N)(O)CCC; activation energy 52.6 kcal/mol, energy change +10.4 kcal/mol  (addition)
2. C=N[C@](Cl)(OC)O[C@H](N)CCC; activation energy 53.5 kcal/mol, energy change +15.9 kcal/mol  (addition)
3. CCCC(N)(O)CO/C(Cl)=N/C; activation energy 75.2 kcal/mol, energy change +0.8 kcal/mol  (addition)
Start: C=C1N=CCCC1N/C=C/C
1. C=C1N=CCCC1/N=C/CC; activation energy 65.0 kcal/mol, energy change -4.7 kcal/mol  ([1,3] hydrogen shift)
2. C=C1N[C]CCC1N/C=C/C; activation energy 82.9 kcal/mol, energy change +35.8 kcal/mol  ([1,2] hydrogen shift)